[R]c1ccco1 with phosphine (addition): computed barriers for 13 substituents R (gas phase, electronic energies; relative to separate molecules; lowest routes found; machine-learned potential)

R = chloromethyl: ClCc1ccco1.P → PC1C=C(CCl)OC1

| R | barrier (kcal/mol) | reaction energy (kcal/mol) |
|---|---|---|
| fluoro | 46.7 ± 2.1 | -9.2 ± 0.5 |
| fluoromethyl | 48.7 ± 2.1 | -5.2 ± 0.6 |
| H | 47.9 ± 2.0 | -5.1 ± 0.4 |
| cyclopropyl | 46.9 ± 2.1 | -6.0 ± 0.6 |
| chloromethyl | 47.0 ± 2.1 | -6.1 ± 0.6 |
| difluoromethyl | 47.9 ± 2.1 | -5.9 ± 0.6 |
| acetamido | 44.4 ± 2.1 | -8.5 ± 0.7 |
| tert-butyl | 46.0 ± 2.1 | -6.6 ± 0.7 |
| 4-aminophenyl | 44.2 ± 2.2 | -6.4 ± 0.9 |
| cyclobutyl | 46.9 ± 2.1 | -6.7 ± 0.7 |
| dimethylamino | 41.1 ± 0.6 | -9.2 ± 0.6 |
| allyl | 47.6 ± 2.1 | -7.0 ± 0.6 |
| cyanomethyl | 48.6 ± 2.1 | -7.2 ± 0.6 |